Isomers by computed energy, kcal/mol (electronic energies, gas phase; best shapes found; from a machine-learned potential)

CC1OC(C)(C)C(=S)C1(C)C  0.0
CC1(C)CCOC(C)(C)C1=S  9.2 ± 0.8
C=CC(C)(C)C(=S)C(C)(C)O  21.9 ± 0.8
C=CC(C)(C)C1(S)OC1(C)C  36.5 ± 0.8

O=C/C=N/C#CO  0.0
O=CC1=NC/1=C\O  7.7 ± 0.5
OC#CN=C=CO  27.1 ± 0.5
[O-]C=C=[NH+]C#CO  41.7 ± 0.5

CC1=NN(C)SC1Cl  0.0
CN/N=C(/C)C(=S)Cl  3.5 ± 0.6
C=NNC(C)C(=S)Cl  9.5 ± 0.6
C/N=N/C(C)C(=S)Cl  11.4 ± 0.6
C/N=N/C(=S)C(C)Cl  11.6 ± 0.6

C=CCC(N)C=O  0.0
NC1=CC(CO)C1  9.4 ± 0.5
N[C@H]1C[C@@H]2CO[C@@H]21  24.7 ± 0.5

CC(O)(O)C(=O)CO  0.0
O=C(CO)C(O)CO  10.0 ± 0.3
O=CC(O)(CO)CO  13.3 ± 0.3
OC/C(O)=C(\O)CO  20.8 ± 0.3
O/C=C(/O)C(O)CO  21.4 ± 0.3
OC[C@]1(O)OC[C@H]1O  21.7 ± 0.3
OC[C@H](O)[C@@]1(O)CO1  25.2 ± 0.3
OC[C@H](O)[C@]1(O)CO1  27.5 ± 0.3

S=CC1=COCCC1  0.0
S/C=C1\CC[C@H]2O[C@@H]12  15.7 ± 0.6
C1=C2CCCOC2S1  18.3 ± 0.6
C=CCC(C=O)C=S  18.9 ± 0.6
[S-]/C=C1/CCC=[O+]C1  56.8 ± 2.1

COC1(C)CSCS1  0.0
COC(=S)CCSC  2.8 ± 0.6
C=C(CSSC)OC  11.2 ± 0.6
C=C(OC)SSCC  11.3 ± 0.6
C=C(OC)SCSC  18.6 ± 0.6

CC(=O)C1(F)NCNN1  0.0
C=NNC(N)(F)C(C)=O  5.8 ± 0.7
C=C1OCNNC1(N)F  16.1 ± 0.7
C=NN[C@]1(F)N[C@]1(C)O  30.8 ± 0.7

O=C1COCCC1O  0.0
C[C@H]1OCC(=O)[C@@H]1O  0.2 ± 0.3
C[C@H]1OCC(=O)[C@H]1O  1.3 ± 0.3
C=CC(O)C(=O)CO  10.5 ± 0.3
C[C@@H]1[C@@H](O)C(=O)[C@H]1O  12.6 ± 0.3
CC1[C@H](O)C(=O)[C@H]1O  15.7 ± 0.3
C=C/C(O)=C(\O)CO  17.6 ± 0.3
C=CC(O)/C(O)=C\O  23.6 ± 0.3
C=C[C@H](O)[C@]1(O)CO1  29.3 ± 0.3

CSCC1CC(=O)N1  0.0
C=CCC(=O)NSC  6.7 ± 0.6
CSCC(N)C=C=O  17.0 ± 0.6
CSCC1CC(O)=N1  17.3 ± 0.6
CSCC1CN1C=O  22.0 ± 0.6
C=C([O-])/[NH+]=C/CSC  35.6 ± 0.6